[1,4] hydrogen shift, calculated barrier and reaction energy (electronic energies, gas phase; closed-shell steps only; from a machine-learned potential)

(barrier, reaction energy; eV)
CSC1=C=C(C)[SiH2]CC1 → C=[S+][C-]1C=C(C)[SiH2]CC1: 1.17 ± 0.03, 0.08 ± 0.03
CC(C)(N=S)N(O)CO → CC(C)(N[S-])[N+](=O)CO: 1.09 ± 0.09, -0.05 ± 0.09
O=CSC(CF)C(O)=S → O/C=[S+]\C(CF)=C(\O)[S-]: 1.33 ± 0.03, 1.20 ± 0.03
C=C=CN(S)CC=C → C=C/C=[N+](\[S-])CC=C: 0.85 ± 0.03, -0.88 ± 0.02
CC1OCC(=S)N1C → C[C-]1OCC(S)=[N+]1C: 3.43 ± 0.02, 2.09 ± 0.02
C=NC#CC1CCC=N1 → C=[N+]=C=CC1CC=C[N-]1: 2.26 ± 0.03, 1.70 ± 0.09
CC([OH2+])CO → CC(O)C[OH2+]: 0.12 ± 0.01, 0.07 ± 0.01
PC1=NCSC1=S → P=C1[N-]C[S+]=C1S: 1.61 ± 0.09, 1.54 ± 0.09
Nc1ccc(C=C=O)cc1 → [NH2+]=C1C=C=C(/C=C/[O-])C=C1: 3.18 ± 0.09, 2.88 ± 0.09
Cn1[c-][n+](C)cc1CO → CN1[C][N+](C)=C(C[O-])C1: 2.85 ± 0.03, 2.54 ± 0.03
CC(=C=N)OCC1CC1 → C[C-](C=N)/[O+]=C/C1CC1: 1.73 ± 0.03, 0.90 ± 0.09
CCC(C)(F)N(S)C(C)=C=O → CCC(C)(F)[N+](=S)/C(C)=C/[O-]: 0.95 ± 0.03, -0.34 ± 0.04